Addition: 15 computed examples (electronic energies, gas phase; relative to separate molecules; closed-shell steps only)

(barrier, reaction energy; kcal/mol)
C#CC1CP1.OC1=C(F)CN1 → C=C([C@@H]1CP1)[C@]1(F)CNC1=O: 17.5 ± 0.8, -75.0 ± 0.8
C=N/C(C)=C\C.NC#CN=C=O → C/C=C(/C)[N-]CC(=C=[NH2+])N=C=O: 19.7 ± 0.8, 12.4 ± 2.2
NC(=S)/C=C\Cl.S/C(Cl)=C1\CO1 → N/C(S)=C\[C@@H](Cl)[C@]1(C(=S)Cl)CO1: 20.0 ± 0.8, -27.7 ± 0.8
C#CC1CP1.OC1=C(F)CN1 → O=C1NC[C@@]1(F)/C=C/[C@H]1CP1: 22.7 ± 0.8, -75.3 ± 0.8
C=C(Br)/C=C\Br.CC[SiH](C)F → CC[Si@@](C)(F)[C@@H](Br)/C=C(\C)Br: 32.7 ± 0.8, -38.4 ± 0.8
C=NCC(C)C.N#CN1CSC1 → CC(C)/C=N/C/N=C/N1CSC1: 33.8 ± 0.8, -18.3 ± 0.8
FC1=CNC=C1.N=C1N=NC1=S → N=C1N=N[C@@H]1S[C@@]1(F)C=CN=C1: 34.8 ± 0.8, -1.1 ± 0.8
C#CCC1C=C1.F/N=C1\COO1 → C#CC[C@@H]1C[C@@H]1N(F)C1=COO1: 35.2 ± 0.9, -33.7 ± 0.8
C=N/C(C)=C\C.NC#CN=C=O → CC/C(C)=N\CNC#CN=C=O: 36.6 ± 0.8, -19.0 ± 0.8
B1C=COC1.C1O[C@@H]2N[C@H]12 → B1CO[C@H](N2[C@@H]3CO[C@@H]32)C1: 41.7 ± 0.7, -4.5 ± 0.7
C=C1CPC1=S.O=C(Cl)C1BO1 → CC1=C(SC2(C(=O)Cl)BO2)PC1: 45.4 ± 0.8, -23.0 ± 0.8
CS/C(C)=C\O.F[C@@H]1C[C@H]1CP → CS[C@](C)(CO)PC[C@@H]1C[C@H]1F: 47.0 ± 0.8, -17.6 ± 0.8
C1=C2CN=C2C1.O=C=CN1CO1 → O=C=CN1O[C@@H]1[C@@H]1CC2=C1CN2: 52.8 ± 0.9, -34.8 ± 0.9
C=C(N)OCC.CS/C(S)=N/Cl → C=C(NC(S)(NCl)SC)OCC: 54.9 ± 0.9, 1.9 ± 0.9
C=N/C(C)=C\C.NC#CN=C=O → C=N/C(C)=C\CC(=C=[NH2+])/N=C\[O-]: 56.2 ± 2.2, -4.3 ± 0.8